Calculated reactions, lowest barriers found (gas phase, no zero-point energy; reactants and products apart; closed-shell steps only)

reactant: C=NC[SiH3].FCC1CCO1
product: C=NC[SiH2]OC(CC)CF
barrier: 2.43 ± 0.03 eV
reaction energy: -2.92 ± 0.03 eV

reactant: C=NC[SiH3].FCC1CCO1
product: C=NC[SiH2]OCCCCF
barrier: 2.47 ± 0.03 eV
reaction energy: -2.76 ± 0.03 eV

reactant: C=NC[SiH3].FCC1CCO1
product: C=NCCCC(CF)O[SiH3]
barrier: 2.97 ± 0.09 eV
reaction energy: -2.53 ± 0.03 eV

---

reactant: C=C(NC)SN.CCOCC
product: CCOCCC[C-]([NH2+]C)SN
barrier: 3.54 ± 0.03 eV
reaction energy: 1.36 ± 0.03 eV

---

reactant: NC1=[NH+]SC[BH-]1Br
product: NC1NSCB1Br
barrier: 1.19 ± 0.02 eV
reaction energy: 0.68 ± 0.02 eV

reactant: NC1=[NH+]SC[BH-]1Br
product: C=[S+][BH-](Br)C(=N)N
barrier: 2.06 ± 0.02 eV
reaction energy: 0.84 ± 0.02 eV

reactant: NC1=[NH+]SC[BH-]1Br
product: Br.NC1=NSCB1
barrier: 2.15 ± 0.02 eV
reaction energy: 1.76 ± 0.02 eV

reactant: NC1=[NH+]SC[BH-]1Br
product: [NH3+]C1=NSC[BH-]1Br
barrier: 2.16 ± 0.02 eV
reaction energy: 0.89 ± 0.02 eV

reactant: NC1=[NH+]SC[BH-]1Br
product: C[B-]1(Br)S[NH+]=C1N
barrier: 2.26 ± 0.02 eV
reaction energy: -0.10 ± 0.02 eV

reactant: NC1=[NH+]SC[BH-]1Br
product: Br.N=C1BCSN1
barrier: 2.37 ± 0.02 eV
reaction energy: 2.41 ± 0.02 eV